Loss of hydrogen cyanide, calculated barrier and reaction energy (gas phase, electronic energies; reactants and products apart; closed-shell steps only)

(barrier, reaction energy; kcal/mol)
CNC.N#CC(N)=O | C#N.CNC.N=C=O | 27.2 ± 0.6 | 12.3 ± 0.6
[C-]#[N+]N/C(C)=C\C | C#N.C=CC(C)=N | 33.1 ± 0.5 | -27.2 ± 0.5
C=NN1C=C(F)OC(ON)S1 | C#N.NO[C@@H]1O[C@@H](F)C=NS1 | 38.2 ± 0.8 | -18.8 ± 0.8
C=NN1C=C(F)OC(ON)S1 | C#N.NO[C@@H]1O[C@H](F)C=NS1 | 39.2 ± 0.8 | -21.0 ± 0.8
C=NC(C)=C=C(C)P | C#N.CC#CC(C)P | 45.4 ± 0.6 | 5.0 ± 0.6
C=NC1NC1=C | C#N.CC1=CN1 | 64.1 ± 0.5 | 31.1 ± 0.4
C=NC(=O)C(N)(NS)OC | C#N.COC(N)(C=O)NS | 73.2 ± 0.7 | 12.1 ± 0.7
C=[N+](C)[O-].CN(C)C#N | C#N.C=NC.C=[N+](C)[O-] | 84.9 ± 0.7 | 19.4 ± 0.6
CCCCC(CC)SC#N | C#N.CCCCC(=S)CC | 85.2 ± 2.1 | 21.5 ± 0.7
CC(C)(C=N)COCN | C#N.CC(C)COCN | 103.9 ± 0.7 | 9.5 ± 0.6